[1,3] hydrogen shift, calculated (gas phase, electronic energies; closed-shell steps only; from a machine-learned potential)

barrier, reaction energy in kcal/mol
CC(=O)O/C=C(\C)N → C=C(O)O/C=C(\C)N: 74.1 ± 0.6, 25.8 ± 0.6
C=C(C)N → C=C([CH2-])[NH3+]: 77.8 ± 0.3, 64.3 ± 0.3
C=CC(P)=C=C(C)P → C=CC(=P)/C=C(\C)P: 46.0 ± 0.6, -11.4 ± 0.6
C/C(=C\S(C)=O)CCO → [CH2-][S+](O)/C=C(\C)CCO: 50.4 ± 0.6, 28.8 ± 0.6
C/C(=C\CN)B(O)O → CC(/C=C/N)B(O)O: 82.9 ± 0.6, -1.2 ± 0.6
C/C(S)=C(/N)Cl → CC(S)C(=N)Cl: 66.2 ± 0.4, -3.9 ± 0.4
C=C(C)CC(C)=O → C=C(C)/C=C(\C)O: 64.8 ± 0.3, 9.5 ± 0.3
C=C(N)C(F)(Br)Br → CC(=N)C(F)(Br)Br: 66.3 ± 0.5, -3.6 ± 0.5
CC(C)CC/C(S)=C(/N)O → CC(C)CC/C(S)=C(/[NH3+])[O-]: 38.7 ± 0.7, 18.8 ± 0.7
C/C(=C\C1CO1)S(C)=O → [CH2-][S+](O)/C(C)=C/C1CO1: 51.7 ± 0.6, 31.7 ± 0.6
COCC(=S)CS → CO/C=C(/S)CS: 57.5 ± 0.5, -0.7 ± 0.5
CC#C[C@H]([C@H](C)CN)[C@@H](N)S → CC#C[C@H]([C@H](C)CN)[C@@H]([NH3+])[S-]: 35.1 ± 0.8, 18.8 ± 0.8
O=C1C[C@@H]2C[C@H]1CSC=C2F → OC1=C[C@@H]2C[C@H]1CSC=C2F: 76.7 ± 0.8, 10.3 ± 0.8
O=C1C[C@@H]2C[C@H]1CSC=C2F → OC1=C2CSC=C(F)C(C1)C2: 79.1 ± 0.8, 20.1 ± 0.8
C/C=C(/C)C(S)N(O)S → C/C=C(/C)C([S-])[NH+](O)S: 34.5 ± 0.6, 17.1 ± 0.6
COC/C(C)=C/C(C)=O → COCC(C)=C=C(C)O: 69.8 ± 0.4, 24.4 ± 0.4
CC(=O)C/C=C\C=C/[SiH3] → C\C(O)=C/C=C\C=C/[SiH3]: 68.3 ± 0.6, 4.8 ± 0.6
N#CC(=C=O)CS → N#C/C(C=O)=C\S: 59.4 ± 0.5, -6.8 ± 0.5
C/C(=C\S(C)(=O)=O)B(O)O → CC(=C=S(C)(=O)O)B(O)O: 59.8 ± 0.7, 51.8 ± 0.7
CN/C(N)=C(\C)S → C[NH2+]/C([NH-])=C(\C)S: 50.0 ± 0.5, 38.5 ± 0.5
C/C=C/C(N)=O → C/C=C/C(=N)O: 44.7 ± 0.4, 10.6 ± 0.4
C#C/C=C/C=C/NC(C)=O → C#C/C=C/C/C=N/C(C)=O: 75.0 ± 0.8, 13.2 ± 0.8
C/C=C/CN → CC/C=C/N: 75.1 ± 0.4, -3.7 ± 0.3
COCC(/C=[S+]/C)CCl → C[OH+]C/C(=C/SC)CCl: 35.5 ± 0.6, 0.3 ± 0.6
C/C=C/CN → C/C=[C-]/C[NH3+]: 72.1 ± 0.3, 71.4 ± 0.4